Loss of hydrogen sulfide: 10 computed examples (gas phase, no zero-point energy; products apart; closed-shell steps only; machine-learned potential, ±2 kJ/mol)

reaction energy in kJ/mol
- N=C(F)C(S)=C=CP → N=C(F)C#CC=P.S: 95
- SC1CNNCS1 → C1=CSCNN1.S: 66
- C/C(=C/O)C(C)S → C=C/C(C)=C\O.S: 81
- C=C1CCNC(S)C1 → C=C1C=CNCC1.S: 59
- C=CSC(C)(C)OC(C)S → C=COC(C)(C)SC=C.S: 86
- CCC(S)(Br)OCCCl → C/C=C(/Br)OCCCl.S: 91
- CC1=C[C@H](S)CC[C@@H]1C → C=C1C=CCCC1C.S: 79
- CCC(S)C#CN → CCC=C=C=N.S: 83
- C=C[C@H](S)[C@@H]1C[C@@]1(O)S → C=C[C@H](S)[C@@H]1CC1=O.S: 106
- CCC(N)(S)CCN → CC/C(N)=C\CN.S: 77